Isomers, calculated energies in kcal/mol (gas phase, no zero-point energy; best shapes found; ±0.4 kcal/mol)

COC(C)/C(C)=C\C=O < CO/C(C)=C(C)/C=C\O < CO[C@]1(C)C(C)=C[C@@H]1O
0.0, 4.8, 12.9